Loss of hydrogen: 12 computed examples (gas phase, electronic energies; products apart; closed-shell steps only; machine-learned potential)

barrier, reaction energy in kJ/mol
C[C@H]1OC(C)(C)C[C@@H]1N>>CC1OC(C)(C)CC1=N.[H][H]  387 ± 3  115 ± 3
C=C(N)CCCCN>>N=C1CC1CCCN.[H][H]  430 ± 3  226 ± 2
CC=C=C(C)F>>C=C(F)C#CC.[H][H]  315 ± 2  138 ± 2
CC(C)=C(O)C#CBr>>C=C(C)C(=O)C#CBr.[H][H]  276 ± 2  116 ± 2
N/C(Br)=C1\C(O)COC1(F)F>>N=C(Br)C1=C(O)COC1(F)F.[H][H]  252 ± 3  67 ± 3
CC(=O)C1CNC=N1>>CC(=O)C1C=NC=N1.[H][H]  400 ± 3  134 ± 2
O[C@@H]1[C@H]2[C@@H](O)[C@@H]12>>O=C1[C@H]2[C@@H](O)[C@@H]12.[H][H]  369 ± 1  98 ± 1
C[SiH2][NH+]1[BH2-]C1C(C)F>>C[SiH2]N1B[C@H]1[C@@H](C)F.[H][H]  199 ± 2  100 ± 2
CC(C)(C)[SiH]1NCCN1>>CC(C)(C)[SiH]1N=CCN1.[H][H]  429 ± 3  127 ± 3
CP(C)C>>C=P(=C)C.[H][H]  386 ± 1  298 ± 1
C/N=C1\NNCC1Cl>>C=NC1=NNCC1Cl.[H][H]  249 ± 2  117 ± 2
N=CPN>>N#CPN.[H][H]  296 ± 8  55 ± 1